Calculated reaction path (gas phase, electronic energies; ±3 kJ/mol)

CC(O)(O)C1=CN=CCN1 → CC(=O)C1=CN=CCN1.O (loss of water)

Reactant (Å):
C 0.42 -0.43 2.42
C 0.60 -0.84 0.97
O 0.17 -2.18 0.88
O 1.97 -0.76 0.59
C -0.14 0.02 -0.02
C -1.22 0.77 0.26
N -2.06 1.24 -0.77
C -1.55 1.29 -1.94
C -0.10 0.98 -2.19
N 0.24 -0.16 -1.34
H 0.77 0.59 2.56
H 1.01 -1.11 3.04
H -0.62 -0.52 2.72
H 0.05 -2.39 -0.05
H 2.43 -1.42 1.11
H -1.58 0.91 1.27
H -2.19 1.58 -2.76
H 0.51 1.86 -1.93
H 0.08 0.72 -3.23
H 1.20 -0.46 -1.42

Transition state (Å), 173 kJ/mol above it:
C 0.50 -0.29 2.47
C 0.77 -0.59 1.03
O 0.39 -2.26 0.89
O 2.02 -0.82 0.67
C -0.07 0.09 0.00
C -1.26 0.70 0.23
N -2.09 1.06 -0.84
C -1.54 1.16 -1.99
C -0.05 1.03 -2.17
N 0.38 -0.04 -1.30
H 0.84 0.72 2.68
H 1.08 -0.98 3.08
H -0.55 -0.37 2.72
H -0.10 -2.39 0.07
H 1.52 -2.00 0.64
H -1.68 0.80 1.22
H -2.17 1.37 -2.84
H 0.43 1.99 -1.91
H 0.20 0.79 -3.20
H 1.37 -0.27 -1.31

Product (Å), at -6 kJ/mol:
C 0.44 -0.31 2.45
C 0.88 -0.32 1.02
O 0.05 -3.35 0.91
O 1.87 -0.95 0.66
C 0.08 0.38 0.00
C -1.07 1.07 0.25
N -1.91 1.45 -0.80
C -1.38 1.51 -1.96
C 0.10 1.30 -2.18
N 0.47 0.21 -1.31
H 0.07 0.66 2.76
H 1.28 -0.60 3.08
H -0.36 -1.04 2.57
H -0.32 -3.38 0.03
H 0.91 -2.95 0.79
H -1.44 1.23 1.25
H -2.03 1.72 -2.81
H 0.64 2.23 -1.94
H 0.31 1.04 -3.21
H 1.38 -0.21 -1.41

Changing bonds at start, saddle and product (Å; atoms numbered as listed): C2–O3 1.41, 1.72, 3.14; O4–H15 0.96, 1.29, 2.22; O3–H15 2.41, 1.18, 0.96